[4+2] cycloaddition, calculated barrier (electronic energies, gas phase; relative to separate molecules; ±0.04 eV)

barrier in eV
C=C1[C@H]2[C@H](F)N12.O=NC1=C(F)C1 → F[C@H]1[C@H]2N1[C@]21C[C@@]2(F)CC2=NO1: 0.33
C=C1C2=NC12Br.S=CC1=CCC1 → Br[C@]12N=C1[C@]21CSC=C2CC[C@H]21: 0.39
CC(=S)C#CCl.NC1=C(Cl)OC1 → CC1=C=C(Cl)[C@]2(Cl)OC[C@]2(N)S1: 0.85
C#CC(C)=O.C=C(F)Cl → CC1=C=CCC(F)(Cl)O1: 1.38
N=c1oocc1Cl.PCC(P)=S → PC[C@]1(P)NC2=C(Cl)[C@@H](OO2)S1: 1.59
C/C(S)=C/C#N.CN[SiH2]C#N → CN[SiH2]C1=NC(C)(S)C=C=N1: 2.17